Lowest calculated barriers found (electronic energies, gas phase; reactants and products apart; closed-shell steps only; from a machine-learned potential)

[C-]#[N+]CC1CC1

| product | reaction energy (kcal/mol) | barrier (kcal/mol) | kind |
|---|---|---|---|
| N#CCC1CC1 | -22.8 ± 0.4 | 37.9 ± 0.4 | [1,2] shift of a group |
| C1=NC1C1CC1 | 21.2 ± 0.4 | 63.1 ± 0.4 |  |
| C=CCCC#N | -28.4 ± 0.4 | 70.6 ± 2.0 |  |
| N#CC1CCC1 | -25.3 ± 0.4 | 75.8 ± 0.4 |  |


CC(=O)CC(C)Cl.P

| product | reaction energy (kcal/mol) | barrier (kcal/mol) | kind |
|---|---|---|---|
| CC(Cl)CC1(C)O[PH3]1 | 28.0 ± 0.6 | 32.9 ± 0.6 | [2+1] cycloaddition |
| C[C@H](Cl)C[C@](C)(O)P | -7.8 ± 0.6 | 46.4 ± 0.6 | addition |
| C[C@@H](C[C@H](C)Cl)OP | -14.7 ± 0.6 | 64.9 ± 0.6 | addition |
| C[C@H](Cl)C[C@@H](C)OP | -15.2 ± 0.6 | 66.7 ± 0.6 | addition |
| CC(=O)P.CC(C)Cl | 1.0 ± 0.6 | 77.9 ± 0.6 |  |


CC(C)(P)C([SiH3])CO

| product | reaction energy (kcal/mol) | barrier (kcal/mol) | kind |
|---|---|---|---|
| C=CC(C)(C)P.O[SiH3] | -13.1 ± 0.6 | 37.8 ± 0.6 |  |
| CC1(C)POCC1[SiH3].[H][H] | 3.5 ± 0.6 | 64.7 ± 0.6 | loss of hydrogen |
| C=C([SiH3])C(C)(C)P.O | 8.3 ± 0.6 | 64.9 ± 0.6 | loss of water |
| C=O.CC(C)(P)C[SiH3] | 16.4 ± 0.6 | 88.7 ± 0.6 | loss of formaldehyde |


N=C1CCSS1

| product | reaction energy (kcal/mol) | barrier (kcal/mol) | kind |
|---|---|---|---|
| N#CCCSS | 2.1 ± 0.4 | 58.2 ± 0.4 |  |
| NC1=CCSS1 | 7.1 ± 0.4 | 68.4 ± 0.4 | [1,3] hydrogen shift |
| C=CC(=N)SS | 14.9 ± 0.4 | 69.1 ± 2.0 |  |
| C=CS.N=C=S | 27.6 ± 0.4 | 80.3 ± 2.0 |  |
| NC(=S)CC=S | 10.0 ± 0.4 | 88.6 ± 0.4 |  |